Calculated reactions, lowest barriers found (electronic energies, gas phase; products apart; from a machine-learned potential)

Start: NCN(C=O)C(N)[SiH2]CCl

| product | reaction energy (kcal/mol) | barrier (kcal/mol) |
|---|---|---|
| C=N.NC(/N=C/O)[SiH2]CCl | 34.9 ± 0.7 | 45.0 ± 0.7 |
| NCN1CO[Si@@H](CCl)[C@H]1N | -13.7 ± 0.7 | 51.1 ± 0.8 |
| C[Si@@H](Cl)[C@H](N)N(C=O)CN | -41.2 ± 0.7 | 60.2 ± 0.7 |
| NCN(C=O)C(N)C[SiH2]Cl | -33.4 ± 0.7 | 65.2 ± 0.7 |
| NC[NH+](C=O)C(N)[SiH-]CCl | 63.2 ± 0.8 | 69.7 ± 0.7 |
| N=C[SiH2]CCl.NCNC=O | 21.6 ± 0.7 | 80.3 ± 0.7 |


Start: CO[C@@H](C)[C@@H](C=O)CCC=O

| product | reaction energy (kcal/mol) | barrier (kcal/mol) |
|---|---|---|
| CO[C@@H](C)C1=CO[C@H](O)CC1 | -4.4 ± 0.4 | 39.4 ± 0.5 |
| C/C=C(/C=O)CCC=O.CO | 11.4 ± 0.5 | 58.9 ± 0.4 |
| CO[C@@H](C)[C@@H](C=O)C/C=C/O | 8.2 ± 0.5 | 69.9 ± 0.5 |
| C=CC(C=O)CCC=O.CO | 20.5 ± 0.5 | 72.6 ± 0.4 |
| C=C[C@H](C=O)[C@H](C)OC.C=O | 32.2 ± 0.4 | 79.7 ± 0.5 |


Start: CC1(/N=C/Cl)CO1

| product | reaction energy (kcal/mol) | barrier (kcal/mol) |
|---|---|---|
| C/C(C=O)=N/CCl | -11.7 ± 0.5 | 48.1 ± 0.5 |
| C=C(CO)/N=C/Cl | -5.9 ± 0.5 | 56.2 ± 0.5 |
| CC(=O)C/N=C/Cl | -19.4 ± 0.5 | 74.5 ± 2.1 |